Lowest calculated barriers found (electronic energies, gas phase; relative to separate molecules; ±0.8 kcal/mol)

reactant: O=C/N=C1\CS1.S=C1COCS1
product: C1=N[C@]2(CS2)[C@@]2(COCS2)SO1
barrier: 33 kcal/mol
reaction energy: -16 kcal/mol

reactant: O=C/N=C1\CS1.S=C1COCS1
product: O=C=N[C@]1([C@@]2(S)COCS2)CS1
barrier: 38 kcal/mol
reaction energy: -35 kcal/mol

reactant: O=C/N=C1\CS1.S=C1COCS1
product: O/C=N\[C@]1([C@@H]2OCC(=S)S2)CS1
barrier: 41 kcal/mol
reaction energy: -28 kcal/mol

reactant: O=C/N=C1\CS1.S=C1COCS1
product: C1=C(SOC/N=C2\CS2)SCO1
barrier: 43 kcal/mol
reaction energy: +14 kcal/mol